Isomers, calculated energies in kJ/mol (gas phase, no zero-point energy; best shapes found)

N/C=C1\N=CC12CSC2=O  0
NC1C(=O)SCC2=CN=C21  125 ± 3
C#[N+]/C(=C\N)C1=C([O-])SC1  142 ± 9

C=C(O[SiH3])C(C)CCC  0
CCCC(C)C(=O)C[SiH3]  41 ± 3
C[C@H]1C[C@H](C)[C@H](C[SiH3])O1  58 ± 3
CCCC(C)/C(O)=C/[SiH3]  76 ± 3

C=C/C=C(CC)\N=C\CC  0
CC/C=C/CC1(CC)C=N1  105 ± 3
C=CC(CC)N1C=C1CC  248 ± 3

CN(C)C1=CCCC1  0
CN(C)C1C=CCC1  26 ± 2
C=CCC(=C)N(C)C  80 ± 2
CN(C)C1(C)C=CC1  124 ± 2
CN(C)[C@]12CC[C@H]1C2  134 ± 2

N=C[C@H]1OC[C@H]1C=S  0
N[C@H]1C(=S)[C@@H]2CO[C@H]12  19 ± 2
N/C=C(/[S-])C1C=[O+]C1  139 ± 9

C/P=N/[C]/C=C(/C)O  0
CPN=C=C=C(C)O  25 ± 2
C/P=N/C=C=C(C)O  45 ± 2
C/P=N/C#CC(C)O  60 ± 2